Lowest calculated barriers found (gas phase, no zero-point energy; products apart; closed-shell steps only; from a machine-learned potential)

# C=C(OO)/C(CN)=C(\C)OC

| product | barrier (eV) | reaction energy (eV) | kind |
|---|---|---|---|
| CO/C(C)=C(\CN)C(=O)CO | 0.86 ± 0.09 | -3.13 ± 0.03 | [1,3] shift of a group |
| C=C(OC)/C(CN)=C(\C)OO | 1.42 ± 0.03 | -0.25 ± 0.03 | [1,5] hydrogen shift |
| C=C1OO[C@]1(CN)[C@H](C)OC | 2.99 ± 0.03 | 0.16 ± 0.03 |  |
| C/C(OO)=C(/CN)C1(C)CO1 | 3.09 ± 0.03 | -0.09 ± 0.03 |  |

* * *

# NC#C/N=N/C1=CCCC1

| product | barrier (eV) | reaction energy (eV) | kind |
|---|---|---|---|
| N=C=C=NNC1=CCCC1 | 2.37 ± 0.03 | 0.01 ± 0.03 | [1,5] hydrogen shift |
| N=CC#[N+][N-]C1=CCCC1 | 3.13 ± 0.03 | -0.11 ± 0.03 | [1,2] hydrogen shift |

* * *

# C=NC1CCCSC1

| product | barrier (eV) | reaction energy (eV) | kind |
|---|---|---|---|
| C=CCSC/C=N\C | 2.77 ± 0.03 | 1.07 ± 0.02 |  |
| C=CCC(CS)N=C | 3.56 ± 0.09 | 0.91 ± 0.02 |  |

* * *

# C=NOC(C)C(=O)F

| product | barrier (eV) | reaction energy (eV) | kind |
|---|---|---|---|
| CC1=C(F)OCNO1 | 2.49 ± 0.02 | 0.95 ± 0.02 |  |
| C#N.CC(O)C(=O)F | 2.53 ± 0.02 | -1.14 ± 0.02 | loss of hydrogen cyanide |
| C=[NH+]O/C(C)=C(/[O-])F | 2.58 ± 0.02 | 2.41 ± 0.02 | [1,3] hydrogen shift |
| C=CC(=O)F.CN=O | 2.63 ± 0.03 | 1.27 ± 0.02 |  |
| C/C=C(\F)OCN=O | 2.66 ± 0.02 | 1.73 ± 0.02 | [3,3] sigmatropic shift |
| [CH]NOC(C)C(=O)F | 3.49 ± 0.02 | 1.84 ± 0.02 | [1,2] hydrogen shift |